Isomers, calculated energies in kJ/mol (gas phase, no zero-point energy; best shapes found; from a machine-learned potential, ±2 kJ/mol)

NCC(Br)CC(=O)O < OC1(O)CC(Br)CN1 < NCC(Br)C=C(O)O < [NH3+]C[C-](Br)CC(=O)O
0, 38, 95, 246

BC1CCS/C1=C/N < BC1SCC/C1=C\N < NC1CCC[S+]2[BH-]=C12 < B[C@@]12SCC[C@@H]1[C@H]2N < B=C1SCCC1CN
0, 23, 31, 38, 100

C[C@H](C=N)[C@@H](O)CF < NC/C=C/C(O)CF < N[C@@H]1C[C@H]1[C@@H](O)CF
0, 34, 51

O=CC1C=CN=N1 < [N-]=[N+]=C/C=C\C=O < [N-]=[N+]=C=C/C=C\O < [N-]=[NH+]/C=C\C=C=O
0, 12, 76, 161

CC(=O)NC(C)CN < C[C@@H]1CN[C@@](C)(O)N1 < CC(=O)N[C-](C)C[NH3+]
0, 47, 233

N=CB1CCC(=N)N1CO < C=[NH+][B-]12CCC(=N)N1CO2 < N=C[B-]12CC1C(=N)[NH+]2CO
0, 35, 221